Calculated reactions, lowest barriers found (gas phase, no zero-point energy; reactants and products apart; machine-learned potential, ±0.7 kcal/mol)

C[C@@]1(C=O)OC[C@]1(C)O

| product | barrier (kcal/mol) | reaction energy (kcal/mol) |
|---|---|---|
| CC(=O)CO/C(C)=C/O | 39 | -1 |
| C[C@]12CO[C@@]1(C)[C@H](O)O2 | 49 | 11 |
| C=C(O)CO/C(C)=C/O | 57 | 12 |
| C=C(C=O)C(C)(O)CO | 65 | -10 |
| CC(=O)COC(C)C=O | 79 | -7 |
| COC(C)(C=O)C(C)=O | 82 | -6 |

---

O[C@H](Cl)N1C=NO[C@@H]1C=S

| product | barrier (kcal/mol) | reaction energy (kcal/mol) |
|---|---|---|
| Cl.O=CN1C=NOC1C=S | 18 | 0 |
| S[C@@H]1O[C@H](Cl)N2C=NO[C@H]12 | 42 | -6 |
| O=CCl.S=CC1NC=NO1 | 46 | 8 |
| O=CCl.S=CC1N=CNO1 | 50 | 16 |
| O/C(Cl)=N/C=N\O/C=C/S | 56 | 5 |
| Cl[C@H]1OSC[C@H]2ON=CN12 | 68 | -1 |

---

CC1C=C1C=O.FC(=S)N1OC=C2ON=C21

| product | barrier (kcal/mol) | reaction energy (kcal/mol) |
|---|---|---|
| C[C@H]1[C@@H]2N3OC4=C3N(C(F)=S)O[C@@H]4[C@]12C=O | 20 | -22 |